Isomers by computed energy, kcal/mol (gas phase, electronic energies; best shapes found; machine-learned potential, ±0.6 kcal/mol)

CCCC(C)[SiH2]S  0.0
CCCC(C)([SiH3])S  24.6
CCCC([SiH3])CS  27.3

NOC1=NC(=O)NCO1  0.0
NOC1=NC(O)=NCO1  6.6
N=COC(N=C=O)ON  13.7
N=CO/C(=N\C=O)ON  24.7